Computed reactant, transition state and product (gas phase, no zero-point energy; machine-learned potential, ±0.6 kcal/mol)

CN1C=C1S → C/N=C/[C]S (ring opening)

Reactant (Å):
C 0.819 0.944 0.515
N -0.527 0.579 0.044
C -1.085 -0.634 0.751
C -0.610 -0.834 -0.425
S -0.093 -1.755 -1.764
H 1.370 0.085 0.910
H 0.721 1.700 1.294
H 1.378 1.379 -0.313
H -1.517 -0.888 1.696
H -0.177 -0.740 -2.636

Transition state (Å), 9.3 kcal/mol above it:
C 0.891 1.102 0.729
N -0.351 0.877 -0.012
C -0.980 -0.263 0.390
C -0.923 -0.730 -0.850
S -0.257 -2.100 -1.529
H 1.655 0.377 0.439
H 0.719 0.995 1.807
H 1.260 2.101 0.512
H -1.147 -0.635 1.398
H -0.592 -1.885 -2.813

Product (Å), at -9.4 kcal/mol:
C 1.104 1.075 0.962
N 0.486 0.380 -0.150
C -0.577 -0.282 0.112
C -1.430 -0.832 -0.937
S -0.594 -1.839 -1.933
H 2.169 0.853 0.968
H 0.669 0.806 1.930
H 0.996 2.150 0.814
H -0.983 -0.352 1.127
H -1.564 -2.124 -2.820

Changing bonds at start, saddle and product (Å; atoms numbered as listed): N2–C4 1.49, 1.90, 2.40


N#CS[C@H]1NC[C@@H]1N → N=CC(N)CN=C=S

Reactant (Å):
N -1.123 2.452 1.848
C -0.070 2.004 1.645
S 1.456 1.334 1.371
C 0.939 -0.163 0.434
N -0.046 -1.035 1.045
C -1.097 -0.623 0.085
C -0.017 0.069 -0.775
N 0.265 -0.614 -2.009
H 1.904 -0.627 0.216
H -0.229 -0.903 2.029
H -1.842 0.060 0.487
H -1.583 -1.465 -0.405
H -0.203 1.120 -0.982
H 0.481 -1.589 -1.847
H 1.044 -0.196 -2.499

Transition state (Å), 62.3 kcal/mol above it:
N -1.229 1.634 1.557
C -0.098 1.979 1.471
S 1.486 2.319 1.299
C 0.888 -0.606 0.466
N 0.039 -0.910 1.366
C -1.284 -0.148 -0.113
C 0.105 -0.091 -0.710
N 0.057 -0.817 -1.957
H 1.968 -0.635 0.557
H 0.366 -1.117 2.305
H -1.951 0.691 -0.211
H -1.737 -1.122 -0.012
H 0.395 0.940 -0.896
H 0.154 -1.814 -1.839
H 0.718 -0.481 -2.638

Product (Å), at -15.2 kcal/mol:
N -0.933 1.577 0.804
C -0.128 2.071 1.527
S 0.872 2.827 2.490
C 0.995 -0.679 0.270
N 0.592 -1.078 1.407
C -1.227 0.465 -0.051
C 0.030 -0.071 -0.721
N -0.372 -1.045 -1.735
H 2.021 -0.805 -0.083
H 1.348 -1.513 1.930
H -1.921 0.786 -0.822
H -1.697 -0.315 0.547
H 0.523 0.755 -1.237
H -0.607 -1.927 -1.296
H 0.381 -1.227 -2.386

Changing bonds at start, saddle and product (Å; atoms numbered as listed): S3–C4 1.84, 3.10, 4.15; N5–C6 1.48, 2.12, 2.80; N1–C6 3.55, 2.44, 1.43


C=C(N)C#C/C(N)=C\C → C/C=C(/[NH-])C#CC(C)=[NH2+] ([1,6] hydrogen shift)

Reactant (Å):
C 2.470 1.372 -1.837
C 1.848 0.243 -1.462
N 2.027 -0.996 -2.088
C 0.878 0.239 -0.409
C 0.055 0.167 0.477
C -0.897 0.129 1.545
N -0.422 0.648 2.766
C -2.112 -0.427 1.395
C -2.609 -1.074 0.145
H 2.222 2.309 -1.367
H 3.208 1.365 -2.626
H 1.931 -1.780 -1.465
H 2.872 -1.054 -2.633
H -1.168 0.868 3.408
H 0.188 1.440 2.642
H -2.773 -0.416 2.255
H -1.875 -1.004 -0.654
H -2.834 -2.129 0.312
H -3.530 -0.600 -0.197

Transition state (Å), 63.6 kcal/mol above it:
C 1.858 1.196 -0.715
C 1.749 -0.121 -1.285
N 2.803 -0.834 -1.688
C 0.477 -0.698 -1.152
C -0.426 -0.546 -0.321
C -0.851 -0.025 0.961
N 0.263 0.565 1.501
C -2.136 -0.122 1.391
C -3.198 -0.883 0.670
H 1.175 1.910 -1.162
H 2.871 1.581 -0.633
H 2.717 -1.823 -1.833
H 3.719 -0.425 -1.683
H 0.006 1.405 2.014
H 1.290 1.002 0.379
H -2.393 0.363 2.326
H -2.779 -1.423 -0.179
H -3.685 -1.602 1.332
H -3.979 -0.222 0.286

Product (Å), at 44.4 kcal/mol:
C 2.493 1.602 -1.348
C 1.486 0.505 -1.287
N 1.348 -0.284 -2.417
C 0.650 0.324 -0.207
C -0.064 0.183 0.778
C -0.922 0.042 1.924
N -0.609 0.660 3.027
C -2.088 -0.762 1.729
C -2.420 -1.542 0.512
H 2.261 2.300 -2.155
H 3.493 1.202 -1.534
H 0.856 -1.152 -2.288
H 2.175 -0.375 -2.985
H -1.338 0.482 3.719
H 2.511 2.148 -0.410
H -2.790 -0.784 2.556
H -1.623 -1.485 -0.227
H -2.595 -2.590 0.764
H -3.340 -1.173 0.054

Bond lengths, start to saddle to product (Å; atoms in order): N7–H15 1.01, 1.58, 4.88; C1–H15 5.03, 1.25, 1.09